Easiest reactions found, calculated (electronic energies, gas phase; reactants and products apart; closed-shell steps only)

Reactant: C[C@](Cl)(SN)[C@H](Cl)CN
Product: CC(Cl)(/C=C/N)SN.Cl
Barrier: 2.40 ± 0.03 eV
Reaction energy: +0.55 ± 0.03 eV

Reactant: C[C@](Cl)(SN)[C@H](Cl)CN
Product: C=C(SN)C(Cl)CN.Cl
Barrier: 2.52 ± 0.03 eV
Reaction energy: +0.78 ± 0.03 eV

Reactant: C[C@](Cl)(SN)[C@H](Cl)CN
Product: CC(Cl)(Cl)C(CN)SN
Barrier: 2.54 ± 0.03 eV
Reaction energy: +0.15 ± 0.03 eV

Reactant: C[C@](Cl)(SN)[C@H](Cl)CN
Product: C/C(SN)=C(\Cl)CN.Cl
Barrier: 2.63 ± 0.03 eV
Reaction energy: +0.69 ± 0.03 eV

Reactant: C[C@](Cl)(SN)[C@H](Cl)CN
Product: C=N.CC(Cl)(CCl)SN
Barrier: 4.61 ± 0.03 eV
Reaction energy: +0.95 ± 0.03 eV

Reactant: CC(=O)P1NO1
Product: CC(=O)[P+](=N)[O-]
Barrier: 1.23 ± 0.09 eV
Reaction energy: -2.31 ± 0.02 eV

Reactant: CC(=O)P1NO1
Product: C=C(O)P1NO1
Barrier: 3.04 ± 0.02 eV
Reaction energy: +0.15 ± 0.02 eV

Reactant: CC(=O)P1NO1
Product: CC=O.N#P=O
Barrier: 3.25 ± 0.09 eV
Reaction energy: +1.39 ± 0.02 eV

Reactant: CC1=C(F)S1.COC12CN1C2
Product: COC12CN1CC(F)=C(C)S2
Barrier: 2.12 ± 0.04 eV
Reaction energy: -3.92 ± 0.03 eV

Reactant: CC(C)/C=C(\F)C(=O)CNN
Product: CC(C)C/C(F)=C(/[O-])CN=[NH2+]
Barrier: 2.46 ± 0.09 eV
Reaction energy: +1.39 ± 0.04 eV

Reactant: CC(C)/C=C(\F)C(=O)CNN
Product: CC(C)C/C(F)=C([O-])\C=[NH+]/N
Barrier: 2.69 ± 0.03 eV
Reaction energy: +0.84 ± 0.04 eV

Reactant: CC(C)/C=C(\F)C(=O)CNN
Product: CC(C)/C=C(\F)C(=O)C=N.N
Barrier: 3.09 ± 0.09 eV
Reaction energy: -0.38 ± 0.03 eV

Reactant: CN(C)OC(C)(C)SCl
Product: CSC(C)(Cl)ON(C)C
Barrier: 2.16 ± 0.03 eV
Reaction energy: +0.04 ± 0.03 eV

Reactant: CN(C)OC(C)(C)SCl
Product: C=NC.CC(C)(O)SCl
Barrier: 2.46 ± 0.03 eV
Reaction energy: -0.69 ± 0.03 eV

Reactant: CN(C)OC(C)(C)SCl
Product: C=C(C)SCl.CN(C)O
Barrier: 2.76 ± 0.03 eV
Reaction energy: +0.93 ± 0.03 eV

Reactant: CSCC1O/C1=C\N
Product: CSC/C=C(\[O-])C=[NH2+]
Barrier: 1.16 ± 0.09 eV
Reaction energy: -0.74 ± 0.02 eV

Reactant: CSCC1O/C1=C\N
Product: CSCC1[OH+]/C1=C/[NH-]
Barrier: 2.09 ± 0.02 eV
Reaction energy: +2.05 ± 0.02 eV

Reactant: CSCC1O/C1=C\N
Product: CS/C=C/C(=O)CN
Barrier: 2.94 ± 0.03 eV
Reaction energy: -1.55 ± 0.02 eV